Calculated reaction path (gas phase, no zero-point energy; from a machine-learned potential, ±0.6 kcal/mol)

C/N=N/C(=C\N)ON → CN/N=C(\C=N)ON ([1,5] hydrogen shift)

Reactant (Å):
C -1.65 -2.13 0.17
N -1.00 -0.85 0.43
N 0.11 -0.76 -0.16
C 0.81 0.42 0.01
C 0.44 1.51 0.74
N -0.67 1.60 1.49
O 2.04 0.43 -0.61
N 1.83 0.52 -2.04
H -1.03 -2.76 -0.47
H -1.83 -2.63 1.12
H -2.61 -1.95 -0.30
H 1.11 2.36 0.74
H -1.33 0.83 1.44
H -0.90 2.46 1.94
H 2.72 0.89 -2.35
H 1.83 -0.46 -2.34

Transition state (Å), 9 kcal/mol above it:
C -1.72 -2.02 0.37
N -0.97 -0.79 0.51
N 0.16 -0.77 -0.11
C 0.87 0.36 -0.02
C 0.45 1.49 0.68
N -0.69 1.46 1.33
O 2.09 0.37 -0.65
N 1.88 0.66 -2.07
H -1.15 -2.73 -0.24
H -1.91 -2.46 1.35
H -2.68 -1.82 -0.11
H 1.08 2.38 0.67
H -1.17 0.33 1.11
H -0.97 2.29 1.82
H 2.80 1.00 -2.34
H 1.80 -0.27 -2.49

Product (Å), at -2 kcal/mol:
C -1.60 -2.27 0.54
N -0.81 -1.09 0.79
N 0.21 -0.91 -0.06
C 0.79 0.24 -0.12
C 0.42 1.49 0.54
N -0.60 1.57 1.31
O 1.93 0.29 -0.89
N 1.70 1.20 -1.99
H -0.93 -3.11 0.38
H -2.21 -2.47 1.42
H -2.25 -2.17 -0.33
H 1.08 2.33 0.32
H -1.25 -0.26 1.16
H -0.70 2.52 1.67
H 2.63 1.55 -2.18
H 1.47 0.58 -2.77

Changing bonds at start, saddle and product (Å; atoms numbered as listed): N6-H13 1.01, 1.24, 1.94; N2-H13 2.00, 1.29, 1.02